Isomers by computed energy, kcal/mol (gas phase, electronic energies; best shapes found; from a machine-learned potential, ±0.6 kcal/mol)

| isomer | energy |
|---|---|
| C=C(C)CC/C=N\O[SiH3] | 0.0 |
| CC1CCC([SiH3])=NOC1 | 15.8 |
| CC1=CCC([SiH3])N(O)C1 | 16.9 |
| C=C(C)CC/C([SiH3])=N/O | 18.7 |
| C=C(C)CCC([SiH3])N=O | 35.8 |

---

| isomer | energy |
|---|---|
| C=C1CN=C1C | 0.0 |
| C#C/C(C)=N\C | 9.7 |
| C=C=C(C)N=C | 12.9 |